Computed reactant, transition state and product (electronic energies, gas phase; from a machine-learned potential, ±0.7 kcal/mol)

CN1OCC(C)(C)SC1N → CN(C=N)OCC(C)(C)S

Reactant (Å):
C 2.220 -0.757 1.693
N 1.104 -0.332 0.860
O 0.281 -1.501 0.728
C -0.355 -1.446 -0.534
C -1.033 -0.093 -0.837
C -0.179 0.765 -1.767
C -2.396 -0.331 -1.483
S -1.368 0.749 0.743
C 0.291 0.670 1.544
N 1.047 1.893 1.556
H 2.820 0.117 1.921
H 2.810 -1.479 1.138
H 1.864 -1.216 2.621
H -1.100 -2.240 -0.490
H 0.367 -1.667 -1.326
H -0.649 1.736 -1.923
H -0.084 0.268 -2.736
H 0.820 0.906 -1.362
H -2.265 -0.886 -2.414
H -3.048 -0.902 -0.824
H -2.882 0.616 -1.721
H 0.086 0.379 2.581
H 0.587 2.580 2.138
H 1.098 2.273 0.620

Transition state (Å), 57 kcal/mol above it:
C 2.588 -1.125 1.427
N 1.467 -0.412 0.819
O 0.382 -1.369 0.786
C -0.506 -1.195 -0.330
C -1.210 0.158 -0.605
C -0.320 1.043 -1.489
C -2.428 -0.225 -1.456
S -1.859 1.021 0.888
C 0.869 0.539 1.669
N 0.828 1.797 1.372
H 3.388 -0.409 1.600
H 2.921 -1.882 0.725
H 2.298 -1.598 2.368
H -1.264 -1.941 -0.101
H 0.030 -1.491 -1.237
H -0.773 2.026 -1.606
H -0.218 0.587 -2.477
H 0.688 1.152 -1.096
H -2.127 -0.827 -2.320
H -3.148 -0.786 -0.863
H -2.916 0.678 -1.816
H 0.270 0.179 2.496
H -0.209 2.115 1.457
H 1.284 2.066 0.511

Product (Å), at 9 kcal/mol:
C 2.411 -1.207 0.673
N 1.414 -0.153 0.705
O 0.157 -0.706 1.079
C -0.633 -0.982 -0.074
C -1.549 0.155 -0.516
C -0.785 1.381 -0.999
C -2.429 -0.379 -1.644
S -2.692 0.590 0.844
C 1.681 0.948 1.523
N 2.809 1.395 1.896
H 3.332 -0.810 0.254
H 2.056 -1.995 0.015
H 2.601 -1.618 1.668
H -1.245 -1.839 0.203
H 0.025 -1.261 -0.902
H -1.486 2.130 -1.362
H -0.108 1.106 -1.811
H -0.193 1.831 -0.206
H -1.810 -0.642 -2.503
H -2.984 -1.262 -1.329
H -3.142 0.380 -1.961
H 0.775 1.475 1.803
H -1.747 0.766 1.776
H 3.577 0.800 1.591

Bond lengths, start to saddle to product (Å; atoms in order): S8–C9 1.84, 2.88, 4.44; N10–H23 1.01, 1.09, 4.60; S8–H23 3.02, 2.06, 1.34


ClCOC#CC1=NC1 → O=C=C(CCl)C1=NC1 ([1,3] shift of a group)

Reactant (Å):
Cl -1.195 3.360 2.757
C -1.139 1.876 1.841
O 0.090 1.878 1.095
C 0.231 0.805 0.380
C 0.345 -0.201 -0.278
C 0.559 -1.331 -1.073
N 0.025 -2.429 -1.398
C 1.390 -2.064 -2.005
H -1.978 1.847 1.153
H -1.144 1.032 2.523
H 1.390 -1.797 -3.052
H 2.238 -2.629 -1.643

Transition state (Å), 45 kcal/mol above it:
Cl -2.192 2.416 2.816
C -1.040 1.816 1.753
O 1.056 2.201 0.695
C 0.858 1.136 0.185
C 0.405 0.026 -0.196
C 0.294 -1.185 -0.832
N -0.419 -2.221 -1.001
C 0.894 -2.152 -1.755
H -1.232 1.965 0.706
H -0.343 1.105 2.155
H 0.838 -1.972 -2.821
H 1.693 -2.793 -1.405

Product (Å), at -45 kcal/mol:
Cl -2.501 1.339 0.438
C -0.836 1.191 1.092
O 1.470 2.141 -1.340
C 0.841 1.431 -0.685
C 0.119 0.628 0.091
C 0.248 -0.783 -0.097
N -0.203 -1.857 0.387
C 0.833 -1.927 -0.755
H -0.544 2.179 1.426
H -0.898 0.517 1.941
H 0.459 -2.252 -1.716
H 1.823 -2.265 -0.480

Bond lengths, start to saddle to product (Å; atoms in order): C2–O3 1.44, 2.38, 3.48; C2–C5 3.32, 3.02, 1.49